Lowest calculated barriers found (gas phase, no zero-point energy; reactants and products apart; closed-shell steps only)

S=C/C=C\C=S
- C1=C[C@H]2S[C@H]2S1: barrier 14.6 ± 0.5 kcal/mol, reaction energy -16.1 ± 0.4 kcal/mol
- S=C=C/C=C\S: barrier 25.7 ± 0.4 kcal/mol, reaction energy 3.5 ± 0.5 kcal/mol  ([1,5] hydrogen shift)
- S=CC1C=CS1: barrier 30.4 ± 0.4 kcal/mol, reaction energy 6.8 ± 0.5 kcal/mol  (ring closure (ring of 4))

O=C1N=COC1(F)Br
- C#N.O=C(F)C(=O)Br: barrier 46.9 ± 0.6 kcal/mol, reaction energy 8.7 ± 0.6 kcal/mol  (loss of hydrogen cyanide)
- O=C/N=C1/OC1(F)Br: barrier 49.5 ± 0.6 kcal/mol, reaction energy 38.8 ± 0.6 kcal/mol  ([1,5] shift of a group)
- O=C(F)C(=O)/N=C\Br: barrier 51.7 ± 0.6 kcal/mol, reaction energy -1.1 ± 0.6 kcal/mol
- F[C@]12OC=N[C@@]1(Br)O2: barrier 53.6 ± 0.6 kcal/mol, reaction energy 27.0 ± 0.6 kcal/mol
- O=CN1C(=O)C1(F)Br: barrier 63.3 ± 0.6 kcal/mol, reaction energy 31.7 ± 0.6 kcal/mol  ([1,3] shift of a group)

C/C(C#CON)=C/O
- CC(=C=CON)C=O: barrier 33.4 ± 0.6 kcal/mol, reaction energy -15.6 ± 0.6 kcal/mol  ([1,5] hydrogen shift)

COC(=O)C1CC1=O
- COC1=CCC(=O)O1: barrier 21.2 ± 0.3 kcal/mol, reaction energy -21.2 ± 0.3 kcal/mol  ([1,3] shift of a group)
- COC(=O)CC=C=O: barrier 27.6 ± 0.3 kcal/mol, reaction energy -18.5 ± 0.3 kcal/mol
- CO/C(O)=C/C=C=O: barrier 33.1 ± 0.3 kcal/mol, reaction energy 4.8 ± 0.3 kcal/mol
- CC1C(=O)COC1=O: barrier 70.7 ± 0.3 kcal/mol, reaction energy -38.1 ± 0.3 kcal/mol

CCC(CN)NC
- CC/C=C/N.CN: barrier 68.6 ± 0.5 kcal/mol, reaction energy 14.4 ± 0.5 kcal/mol  (loss of methylamine)
- C/C=C/CN.CN: barrier 72.9 ± 0.5 kcal/mol, reaction energy 18.1 ± 0.5 kcal/mol  (loss of methylamine)
- C=C(CC)NC.N: barrier 74.5 ± 0.5 kcal/mol, reaction energy 6.7 ± 0.5 kcal/mol  (loss of ammonia)
- C=N.CCCNC: barrier 101.5 ± 0.5 kcal/mol, reaction energy 23.3 ± 0.5 kcal/mol

O=N/C(Cl)=C\O.OC1(P)CCS1
- O/C=C/Cl.O=NPC1(O)CCS1: barrier 52.8 ± 0.9 kcal/mol, reaction energy 5.5 ± 2.2 kcal/mol

CC1C=C1C(Cl)=C=C=S
- C/C=C/C1=C(Cl)C1=C=S: barrier 28.1 ± 0.7 kcal/mol, reaction energy -1.4 ± 0.7 kcal/mol
- C=CC=C=C(Cl)C=C=S: barrier 31.0 ± 0.7 kcal/mol, reaction energy -25.0 ± 0.7 kcal/mol
- CC1=CC1=C=C=C=S.Cl: barrier 51.1 ± 2.1 kcal/mol, reaction energy 25.1 ± 0.7 kcal/mol  (loss of hydrogen chloride)
- CC1=CC/1=C(\Cl)C=C=S: barrier 55.3 ± 0.8 kcal/mol, reaction energy -7.1 ± 0.6 kcal/mol  ([1,5] hydrogen shift)

C=C(C)C1(F)O/C1=N\C
- C=C(C)C(=O)F.[C-]#[N+]C: barrier 15.4 ± 0.6 kcal/mol, reaction energy -17.2 ± 0.6 kcal/mol  (retro-[2+1] cycloaddition)

CN(N)C(C)(C)OC#N
- CN1NC(=N)OC1(C)C: barrier 60.9 ± 0.7 kcal/mol, reaction energy -18.3 ± 0.6 kcal/mol
- C=NC(C)(C)OC#N.N: barrier 74.4 ± 0.7 kcal/mol, reaction energy -7.7 ± 0.6 kcal/mol  (loss of ammonia)

C=COC(S)(CN)OC
- CC=O.COC(=S)CN: barrier 26.9 ± 0.6 kcal/mol, reaction energy -7.7 ± 0.6 kcal/mol  (loss of acetaldehyde)
- C=COC(=S)CN.CO: barrier 35.6 ± 0.6 kcal/mol, reaction energy 7.7 ± 0.6 kcal/mol  (loss of methanol)
- C=CO.COC(=S)CN: barrier 36.0 ± 0.6 kcal/mol, reaction energy 1.5 ± 0.6 kcal/mol
- CC=O.CO/C(S)=C\N: barrier 45.1 ± 0.7 kcal/mol, reaction energy 3.5 ± 0.6 kcal/mol  (loss of acetaldehyde)
- CC=O.CO/C(S)=C/N: barrier 46.6 ± 0.6 kcal/mol, reaction energy 5.0 ± 0.6 kcal/mol  (loss of acetaldehyde)
- C=CO.CO/C(S)=C/N: barrier 53.8 ± 0.6 kcal/mol, reaction energy 14.3 ± 0.6 kcal/mol
- CO[C@]1(S)CN[C@H](C)O1: barrier 55.9 ± 0.6 kcal/mol, reaction energy -18.7 ± 0.6 kcal/mol

C[C@H](N)[C@@](O)(Br)PC=O
- CC(N)C(=O)Br.OC=P: barrier 25.8 ± 0.6 kcal/mol, reaction energy 12.1 ± 0.6 kcal/mol
- Br.CC(N)C(=O)PC=O: barrier 27.5 ± 0.6 kcal/mol, reaction energy 11.4 ± 0.7 kcal/mol  (loss of hydrogen bromide)
- Br.CC(N)/C(O)=P\C=O: barrier 38.2 ± 0.7 kcal/mol, reaction energy 15.8 ± 0.6 kcal/mol  (loss of hydrogen bromide)
- C[C@H](N)[C@@](O)(Br)/P=C\O: barrier 47.9 ± 0.6 kcal/mol, reaction energy 4.7 ± 0.6 kcal/mol
- C[C@H](N)[C@@](O)(Br)/P=C/O: barrier 50.5 ± 0.6 kcal/mol, reaction energy 2.9 ± 0.6 kcal/mol  ([1,3] hydrogen shift)
- C[C@H](N)[C@]1(Br)O[C@@H](O)P1: barrier 55.0 ± 0.6 kcal/mol, reaction energy 7.3 ± 0.6 kcal/mol
- C[C@@H]1N[C@@H](O)P[C@]1(O)Br: barrier 55.3 ± 0.7 kcal/mol, reaction energy -3.6 ± 0.6 kcal/mol

N#CCC1CC1=O
- C=C(O)/C=C/C#N: barrier 42.1 ± 0.5 kcal/mol, reaction energy -19.5 ± 0.5 kcal/mol
- CC(=O)/C=C/C#N: barrier 52.2 ± 2.1 kcal/mol, reaction energy -26.8 ± 0.5 kcal/mol
- C=C=NCC=C=O: barrier 58.5 ± 0.5 kcal/mol, reaction energy 10.2 ± 0.5 kcal/mol
- C=C=N.O=C1C=C1: barrier 67.6 ± 0.5 kcal/mol, reaction energy 52.9 ± 0.5 kcal/mol